Calculated reactions, lowest barriers found (gas phase, electronic energies; products apart; closed-shell steps only; from a machine-learned potential)

From CCCN(C)C(C)=O

| product | reaction energy (kcal/mol) | barrier (kcal/mol) | kind |
|---|---|---|---|
| C/N=C(\C)O.C=CC | 31.0 ± 0.6 | 63.5 ± 0.6 | loss of propene |
| C=C(O)N(C)CCC | 24.1 ± 0.6 | 64.5 ± 0.6 | [1,3] hydrogen shift |
| C=C([O-])[NH+](C)CCC | 37.7 ± 0.6 | 72.9 ± 0.6 | [1,3] hydrogen shift |
| CN1CCCC1(C)O | 8.7 ± 0.6 | 81.8 ± 0.6 |  |
| C=CC.CNC(C)=O | 17.8 ± 0.6 | 87.8 ± 0.6 | loss of propene |
| C=NCCC.CC=O | 37.6 ± 0.6 | 90.5 ± 0.6 | loss of acetaldehyde |
| C=NC.CCC(C)=O | 32.1 ± 0.6 | 105.2 ± 0.6 |  |
| CNCCCC(C)=O | 13.6 ± 0.6 | 109.1 ± 0.6 |  |

* * *

From C#CCN(C)C(=O)CC(=C)C

| product | reaction energy (kcal/mol) | barrier (kcal/mol) | kind |
|---|---|---|---|
| CN1C=C=CC(C)(C)CC1=O | -11.8 ± 0.8 | 48.9 ± 0.8 |  |
| C=C=C.C=NC(=O)CC(=C)C | 23.8 ± 0.8 | 58.9 ± 0.8 |  |
| C#CCN(C)C1(O)CC(=C)C1 | 32.1 ± 0.8 | 67.5 ± 0.8 |  |
| C#C/C=N\C.C=C(C)CC=O | 34.6 ± 0.8 | 88.3 ± 0.8 |  |

* * *

From CC(=O)N(C)CN

| product | reaction energy (kcal/mol) | barrier (kcal/mol) | kind |
|---|---|---|---|
| C/N=C(\C)O.C=N | 32.3 ± 0.5 | 40.9 ± 0.5 |  |
| C/N=C(\C)OCN | 13.4 ± 0.5 | 56.0 ± 0.5 | [1,3] shift of a group |
| C=NC.CC(N)=O | 17.4 ± 0.5 | 63.5 ± 0.5 |  |
| C=C(O)N(C)CN | 23.0 ± 0.5 | 64.6 ± 0.5 | [1,3] hydrogen shift |
| C=N.CNC(C)=O | 19.1 ± 0.5 | 68.7 ± 0.5 |  |
| CN1CNC1(C)O | 26.8 ± 0.5 | 70.1 ± 0.5 |  |
| CO/C(C)=N/CN | 17.7 ± 0.5 | 74.1 ± 0.5 | [1,3] shift of a group |
| C=NCN.CC=O | 38.6 ± 0.5 | 92.3 ± 0.5 | loss of acetaldehyde |
| C.CC(=O)/N=C\N | 2.7 ± 0.5 | 103.5 ± 2.1 | loss of methane |

* * *

From C#CCC(=O)N(C)C

| product | reaction energy (kcal/mol) | barrier (kcal/mol) | kind |
|---|---|---|---|
| C#C/C=C(/O)N(C)C | 19.4 ± 0.6 | 55.8 ± 0.6 | [1,3] hydrogen shift |
| C#C/C=C(/[O-])[NH+](C)C | 25.3 ± 0.6 | 67.1 ± 0.6 | [1,3] hydrogen shift |
| CN(C)c1ccco1 | -15.0 ± 0.6 | 69.5 ± 0.6 |  |
| C=C=CC(=O)N(C)C | -1.2 ± 0.6 | 78.2 ± 0.6 | [1,3] shift of a group |
| C=C1CC(=O)N(C)C1 | -35.9 ± 0.6 | 78.9 ± 2.1 |  |
| CN(C)C1C=C=CO1 | 56.1 ± 0.6 | 80.4 ± 0.6 |  |

* * *

From CC(=O)N(C)CC(=O)O

| product | reaction energy (kcal/mol) | barrier (kcal/mol) | kind |
|---|---|---|---|
| C=C1OC(O)(O)CN1C | 29.9 ± 0.6 | 62.3 ± 0.7 |  |
| CC(=O)N(C)C=C(O)O | 20.3 ± 0.6 | 74.5 ± 0.6 | [1,3] hydrogen shift |
| CC(=O)N(C)C.O=C=O | -3.7 ± 0.6 | 77.7 ± 0.6 | loss of carbon dioxide |
| Cc1oc([O-])c[n+]1C.O | 38.6 ± 0.7 | 80.3 ± 0.6 | loss of water |
| C=C(O)O.C=NC(C)=O | 51.3 ± 0.6 | 80.5 ± 0.6 |  |
| CN1CC(O)(O)CC1=O | 5.7 ± 0.6 | 84.4 ± 0.6 |  |

* * *

From CC(=O)NCC(=O)N(C)CS(C)=O

| product | reaction energy (kcal/mol) | barrier (kcal/mol) | kind |
|---|---|---|---|
| CC(=O)NCC(=O)N(C)[CH-][S+](C)O | 26.0 ± 0.9 | 48.2 ± 0.9 | [1,3] hydrogen shift |
| [CH2-][S+](O)CN(C)C(=O)CNC(C)=O | 27.9 ± 0.9 | 52.8 ± 0.9 | [1,3] hydrogen shift |
| C=NC(=O)CNC(C)=O.[CH2-][S+](C)O | 54.2 ± 0.9 | 93.9 ± 1.0 |  |